Calculated reactions (gas phase, no zero-point energy; reactants and products apart)

reactant: C(=[O:3])[OH:4].N[C:1](COC(F)(F)F)=[O:2]
product: N[C:1](COC(F)(F)F)([OH:2])[O:3]C=[O:4]
bonds: broken O4–H5; formed C1–O3, O2–H5
reaction energy: 3.3 ± 0.8 kcal/mol
barrier: 14.0 ± 0.8 kcal/mol

reactant: NC([CH2:1]OC(F)(F)F)=[O:2].O[CH:4]=[O:3]
product: N/C(=[CH:1]\OC(F)(F)F)[O:2][CH:4](O)[OH:3]
bonds: broken C1–H5; formed O2–C4, H5–O3
reaction energy: 25.6 ± 0.8 kcal/mol
barrier: 43.7 ± 0.9 kcal/mol


reactant: C=C[OH:3].CC(C)C[C:1](N)=[O:2]
product: C=C[O:3][C:1](N)(CC(C)C)[OH:2]
bonds: broken O3–H4; formed C1–O3, O2–H4
reaction energy: 5.2 ± 0.7 kcal/mol
barrier: 33.5 ± 0.7 kcal/mol

reactant: C[CH:1](C)CC(N)=O.O[CH:3]=[CH2:2]
product: C[C:1](C)(CC(N)=O)[CH:3](O)[CH3:2]
bonds: broken C1–H4; formed C1–C3, H4–C2
reaction energy: -24.7 ± 0.7 kcal/mol
barrier: 81.2 ± 0.7 kcal/mol

reactant: C[CH:1](C)CC(N)=O.O[CH:3]=[CH2:2]
product: C[C:1](C)(CC(N)=O)[CH2:2][CH2:3]O
bonds: broken C1–H4; formed C1–C2, H4–C3
reaction energy: -23.3 ± 0.7 kcal/mol
barrier: 90.3 ± 0.9 kcal/mol

reactant: CC(CC(N)=O)[CH3:1].O[CH:3]=[CH2:2]
product: C[C@H](CC(N)=O)[CH2:1][C@H:3](O)[CH3:2]
bonds: broken C1–H4; formed C1–C3, H4–C2
reaction energy: -24.1 ± 0.7 kcal/mol
barrier: 93.0 ± 0.7 kcal/mol


reactant: CC(=O)N[P:1](C)C.[N+](#[CH:2])[O-:3]
product: CC(=O)N[P:1]1(C)(C)[CH:2]=N[O:3]1
bonds: formed P1–C2, P1–O3
reaction energy: -26.8 ± 0.7 kcal/mol
barrier: 10.1 ± 0.7 kcal/mol


reactant: F[C@:3]1(C(Cl)=[S:4])CC[C@:2]1(Cl)[CH3:1]
product: F/[C:3](CC[C:2](Cl)=[CH2:1])=C(/Cl)[SH:4]
bonds: broken C1–H5, C2–C3; formed S4–H5
reaction energy: 5.2 ± 0.7 kcal/mol
barrier: 40.2 ± 0.7 kcal/mol

reactant: C[C@@:1]1(Cl)[CH2:2]C[C@:3]1(F)C(Cl)=[S:4]
product: C/[C:1](Cl)=[CH:2]\C/[C:3](F)=C(/Cl)[SH:4]
bonds: broken C1–C3, C2–H5; formed S4–H5
reaction energy: 5.0 ± 0.7 kcal/mol
barrier: 45.6 ± 2.1 kcal/mol

reactant: C[C@@]1(Cl)C[CH2:1][C@@:2]1(C(=S)Cl)[F:3]
product: CC1(Cl)C[CH:1]=[C:2]1C(=S)Cl.[FH:3]
bonds: broken C1–H4, C2–F3; formed F3–H4
reaction energy: 11.7 ± 0.7 kcal/mol
barrier: 66.6 ± 0.7 kcal/mol

reactant: C[C@@]1(Cl)C[CH2:1][C@:2]1(F)[C:3](=S)[Cl:4]
product: C[C@@]1(Cl)C[CH2:1][C:3](=S)[C@:2]1(F)[Cl:4]
bonds: broken C1–C2, C3–Cl4; formed C1–C3, C2–Cl4
reaction energy: -16.3 ± 0.7 kcal/mol
barrier: 79.0 ± 0.7 kcal/mol


reactant: C[Si](C)(C)N[C:1](C)=[O:2].[PH3:3]
product: C[Si](C)(C)N[C:1](C)([OH:2])[PH2:3]
bonds: broken P3–H4; formed C1–P3, O2–H4
reaction energy: 9.5 ± 0.6 kcal/mol
barrier: 47.3 ± 0.6 kcal/mol

reactant: C[Si](C)(C)[NH:2][C:1](C)=O.[PH3:3]
product: C[C:1](=O)[PH2:3].C[Si](C)(C)[NH2:2]
bonds: broken C1–N2, P3–H4; formed C1–P3, N2–H4
reaction energy: 15.6 ± 0.6 kcal/mol
barrier: 56.5 ± 0.6 kcal/mol

reactant: C[Si](C)(C)N[C:1](C)=[O:2].[PH3:3]
product: C[Si](C)(C)N[CH:1](C)[O:2][PH2:3]
bonds: broken P3–H4; formed C1–H4, O2–P3
reaction energy: 0.5 ± 0.6 kcal/mol
barrier: 68.5 ± 0.7 kcal/mol


reactant: CC(=O)[NH:1]Br.CN(C)[CH:3]=[CH2:2]
product: CC(=O)[N:1](Br)[CH:3](N(C)C)[CH3:2]
bonds: broken N1–H4; formed N1–C3, H4–C2
reaction energy: -19.0 ± 0.7 kcal/mol
barrier: 14.7 ± 0.7 kcal/mol

reactant: CC(=O)[NH:1]Br.CN(C)[CH:3]=[CH2:2]
product: CC(=O)[N:1](Br)[CH2:2][CH2:3]N(C)C
bonds: broken N1–H4; formed N1–C2, H4–C3
reaction energy: -15.8 ± 0.7 kcal/mol
barrier: 63.9 ± 0.7 kcal/mol

reactant: CC(=[O:1])[NH:2]Br.CN(C)[CH:4]=[CH2:3]
product: C/C([O:1][CH2:3][CH2:4]N(C)C)=[N:2]/Br
bonds: broken N2–H5; formed O1–C3, H5–C4
reaction energy: -2.7 ± 0.7 kcal/mol
barrier: 82.2 ± 0.7 kcal/mol


reactant: NSC(/N=N\[CH2:2][NH2:3])=[CH2:1]
product: NS/C(=N/N=[CH2:2])[CH2:1][NH2:3]
bonds: broken C2–N3; formed C1–N3
reaction energy: -19.4 ± 0.6 kcal/mol
barrier: 31.5 ± 0.6 kcal/mol

reactant: NSC(/N=N\[CH2:2]N)=[CH2:1]
product: NS/C(=N/N=[CH:2]\N)[CH3:1]
bonds: broken C2–H3; formed C1–H3
reaction energy: -36.7 ± 0.6 kcal/mol
barrier: 31.9 ± 0.6 kcal/mol

reactant: NSC(/N=N\[CH2:2]N)=[CH2:1]
product: NS/C(=N\N=[CH:2]\N)[CH3:1]
bonds: broken C2–H3; formed C1–H3
reaction energy: -33.2 ± 0.6 kcal/mol
barrier: 50.7 ± 0.6 kcal/mol


reactant: C[C:1](Nc1ccco1)=[O:2].[SH2:3]
product: C[C:1](Nc1ccco1)([OH:2])[SH:3]
bonds: broken S3–H4; formed C1–S3, O2–H4
reaction energy: 5.9 ± 0.7 kcal/mol
barrier: 35.2 ± 0.7 kcal/mol

reactant: CC(=O)Nc1c[cH:1][cH:2]o1.[SH2:3]
product: CC(=O)NC1=C[CH:1]([SH:3])[CH2:2]O1
bonds: broken S3–H4; formed C1–S3, C2–H4
reaction energy: -5.3 ± 0.7 kcal/mol
barrier: 38.9 ± 0.7 kcal/mol

reactant: CC(=O)N[c:2]1occ[cH:1]1.[SH2:3]
product: CC(=O)N[C:2]1([SH:3])OC=C[CH2:1]1
bonds: broken S3–H4; formed C1–H4, C2–S3
reaction energy: -1.8 ± 0.7 kcal/mol
barrier: 39.7 ± 0.7 kcal/mol

reactant: CC(=O)Nc1c[cH:1][cH:2]o1.[SH2:3]
product: CC(=O)NC1=C[CH2:1][CH:2]([SH:3])O1
bonds: broken S3–H4; formed C1–H4, C2–S3
reaction energy: -6.2 ± 0.7 kcal/mol
barrier: 52.6 ± 0.8 kcal/mol


reactant: CO[CH:4]=[CH2:3].CS(=O)(=O)CC(=[O:1])[NH2:2]
product: CO[CH:4]([O:1]C(CS(C)(=O)=O)=[NH:2])[CH3:3]
bonds: broken N2–H5; formed O1–C4, H5–C3
reaction energy: -4.7 ± 0.8 kcal/mol
barrier: 34.9 ± 0.8 kcal/mol

reactant: CO[CH:4]=[CH2:3].CS(=O)([CH2:1]C(N)=O)=[O:2]
product: CO[CH:4]([O:2]S(C)(=O)=[CH:1]C(N)=O)[CH3:3]
bonds: broken C1–H5; formed O2–C4, H5–C3
reaction energy: 17.9 ± 0.8 kcal/mol
barrier: 43.3 ± 0.8 kcal/mol


reactant: CB(C#N)[C:4]#[CH:3].S=c1ooc(=[CH2:1])c1=[CH2:2]
product: CB(C#N)[C:4]1=[CH:3][CH2:1]c2ooc(=S)c2[CH2:2]1
bonds: formed C1–C3, C2–C4
reaction energy: -69.8 ± 1.0 kcal/mol
barrier: 5.2 ± 1.0 kcal/mol


reactant: C=[C:1]=C(O)[C:2](F)(F)[C:3](=S)N=[CH2:4]
product: C=[C:1](C(O)=[C:2](F)F)[CH2:4]N=[C:3]=S
bonds: broken C2–C3; formed C1–C4
reaction energy: -30.6 ± 0.8 kcal/mol
barrier: 26.8 ± 0.8 kcal/mol

reactant: C=NC([C:3](F)(F)[C:2](O)=C=[CH2:1])=[S:4]
product: C=NC(=[C:3](F)F)[S:4][CH2:1]C#[C:2]O
bonds: broken C2–C3; formed C1–S4
reaction energy: 17.5 ± 0.8 kcal/mol
barrier: 40.5 ± 0.8 kcal/mol

reactant: C=N[C:3](C(F)(F)[C:2](O)=C=[CH2:1])=[S:4]
product: C=N[C@@:3]1([SH:4])C(F)(F)[C@:2]1(O)C#[CH:1]
bonds: broken C1–H5; formed C2–C3, S4–H5
reaction energy: 21.8 ± 0.8 kcal/mol
barrier: 41.1 ± 0.8 kcal/mol


reactant: CSN=C=C=[CH2:2].ON1CSC=[CH:1]1
product: CS[N-]C#C[CH2:2][CH:1]1C=[S+]CN1O
bonds: formed C1–C2
reaction energy: 10.8 ± 2.2 kcal/mol
barrier: 31.6 ± 2.2 kcal/mol

reactant: C1=CN([OH:1])CS1.CS[N:3]=C=C=[CH2:2]
product: CS[NH:3]C#C[CH2:2][O:1]N1C=CSC1
bonds: broken O1–H4; formed O1–C2, H4–N3
reaction energy: -13.2 ± 0.8 kcal/mol
barrier: 51.7 ± 0.8 kcal/mol